Calculated reactions (gas phase, no zero-point energy; closed-shell steps only; from a machine-learned potential)

reaction, barrier (kcal/mol)
O=C(O)C[C@H]1N[C@@H]1CCl>>NC(/C=C/C(=O)O)CCl,56 ± 1
O=C(O)C[C@H]1N[C@@H]1CCl>>NC(/C=C\C(=O)O)CCl,59 ± 1
O=C(O)C[C@H]1N[C@@H]1CCl>>C=C(O)O.ClCC1C=N1,63 ± 1
O=C(O)C[C@H]1N[C@@H]1CCl>>NC(/C=C/Cl)CC(=O)O,68 ± 1
O=C(O)C[C@H]1N[C@@H]1CCl>>C=C1NC1CC(=O)O.Cl,75 ± 1
O=C(O)C[C@H]1N[C@@H]1CCl>>OC(O)=C[C@H]1N[C@@H]1CCl,78 ± 1
O=C(O)C[C@H]1N[C@@H]1CCl>>O.O=C=C[C@H]1N[C@@H]1CCl,79 ± 1
O=C(O)C[C@H]1N[C@@H]1CCl>>OC1(O)C[C@@H]2[C@@H](CCl)N21,79 ± 1
CC(=N)CCC1=CC1>>C=C(C)NC1CC1=C,39 ± 1
CC(=N)CCC1=CC1>>C/C(N)=C/CC1=CC1,70 ± 1
CC(=N)CCC1=CC1>>C.N#CCCC1=CC1,93 ± 2